Isomers by computed energy, eV (electronic energies, gas phase; best shapes found; ±0.02 eV)

isomer,energy
OC(F)C1=CCC=CC1,0.00
F[C@@H]1O[C@@]12CC=CCC2,0.61
F[C@@H]1O[C@H]2CCC=C1C2,1.13

isomer,energy
N[C@@H]1C[C@H](S)S[C@@H]1O,0.00
NC(C=O)CC(S)S,0.48
N[C@H](CC=S)[C@@H](O)S,0.84
N[C@H](/C=C/S)[C@@H](O)S,0.85